Computed reactions and their energies (gas phase, no zero-point energy; reactants and products apart; from a machine-learned potential, ±0.6 kcal/mol)

From C=C(OC(F)NO)[SiH2]C
* C=C(O/C=N\O)[SiH2]C.F, ΔE = 9 kcal/mol
* C[SiH2]C(C)=O.O/N=C/F, ΔE = 7 kcal/mol
* C[SiH2]C(C)=O.O/N=C\F, ΔE = 5 kcal/mol
* C=C(O)[SiH2]C.O/N=C/F, ΔE = 13 kcal/mol
* C[SiH2][C@]1(C)ON[C@@H](F)O1, ΔE = -13 kcal/mol

From C=C1CN(C(=O)F)C1
* C=C1CN=C(F)OC1, ΔE = 0 kcal/mol
* C=C(CF)CN=C=O, ΔE = -4 kcal/mol
* FC1=NCC2(CC2)O1, ΔE = 9 kcal/mol
* C#CCN(C)C(=O)F, ΔE = 10 kcal/mol

From O[C@H]1COCN[C@@H]1C=S
* O/C=C\OCN/C=C\S, ΔE = 15 kcal/mol
* O.S=CC1=CCOCN1, ΔE = 5 kcal/mol
* OC1COCN/C1=C/S, ΔE = 1 kcal/mol
* C=N[C@H](C=S)[C@@H](O)CO, ΔE = 10 kcal/mol
* OC1C=NCOC1.[CH]S, ΔE = 74 kcal/mol
* O.S=CC1C=COCN1, ΔE = 13 kcal/mol
* O=CCOCNCC=S, ΔE = 18 kcal/mol

From C=C1N=CN=N1.FC1C=CON1
* F[C@H]1NO[C@H]2[C@@H]1Cc1nncn12, ΔE = -55 kcal/mol
* F[C@H]1NO[C@@H]2[C@H]1Cc1nncn12, ΔE = -51 kcal/mol
* F[C@H]1NO[C@@H]2CC3=N[C@H](N=N3)[C@H]12, ΔE = 10 kcal/mol